Computed reactions, easiest found (electronic energies, gas phase; reactants and products apart; closed-shell steps only)

Reactant: C/N=C1/NS1.NC(=S)CBr
Product: CNC1(SC(=N)CBr)NS1
Barrier: 14 ± 1 kcal/mol
Reaction energy: -10 ± 1 kcal/mol

Reactant: C/N=C1/NS1.NC(=S)CBr
Product: CN(SC(=N)CBr)C1NS1
Barrier: 78 ± 1 kcal/mol
Reaction energy: 0 ± 1 kcal/mol

Reactant: C=NC(C)C1=C(C=O)CC1
Product: C=NC(C)C(=C)C(=C)C=O
Barrier: 39 ± 1 kcal/mol
Reaction energy: -5 ± 1 kcal/mol

Reactant: C=NC(C)C1=C(C=O)CC1
Product: C=N/C(C)=C1/CC/C1=C/O
Barrier: 41 ± 1 kcal/mol
Reaction energy: -6 ± 1 kcal/mol

Reactant: C=NC(C)C1=C(C=O)CC1
Product: C[C@H]1N(C)[C@@]12CCC2=C=O
Barrier: 48 ± 1 kcal/mol
Reaction energy: +16 ± 1 kcal/mol

Reactant: C=NC(C)C1=C(C=O)CC1
Product: CC1=NC[C@]2(C=O)CC[C@H]12
Barrier: 56 ± 1 kcal/mol
Reaction energy: -27 ± 1 kcal/mol

Reactant: C=NC(C)C1=C(C=O)CC1
Product: C=N/C(C)=C1/CCC12CO2
Barrier: 81 ± 1 kcal/mol
Reaction energy: +18 ± 1 kcal/mol

Reactant: Cc1nnc[nH]1.O[C]C1=CS1
Product: C=C1NC=NN1.O=C=C1CS1
Barrier: -6 ± 1 kcal/mol
Reaction energy: -42 ± 1 kcal/mol

Reactant: C=C(C)NC=N.C[B-]1(CF)C[OH+]1
Product: CC(C[O+]1C[B-]1(C)CF)NC=N
Barrier: 52 ± 1 kcal/mol
Reaction energy: -15 ± 1 kcal/mol

Reactant: C=C(CO)C(C)(C)NC
Product: C=N.CC(C)=C(C)CO
Barrier: 55 ± 1 kcal/mol
Reaction energy: +16 ± 1 kcal/mol

Reactant: C=C(CO)C(C)(C)NC
Product: CNC(C)(C)C1(C)CO1
Barrier: 66 ± 1 kcal/mol
Reaction energy: +6 ± 1 kcal/mol

Reactant: C=C(CO)C(C)(C)NC
Product: CN1C(C)(C)C1(C)CO
Barrier: 72 ± 1 kcal/mol
Reaction energy: +5 ± 1 kcal/mol

Reactant: C=C(CO)C(C)(C)NC
Product: C=CCO.CN=C(C)C
Barrier: 84 ± 1 kcal/mol
Reaction energy: +16 ± 1 kcal/mol

Reactant: O=C1CC12CCN2
Product: C=C([O-])C1=[NH+]CC1
Barrier: 8 ± 1 kcal/mol
Reaction energy: -6 ± 1 kcal/mol

Reactant: O=C1CC12CCN2
Product: C=C1CCN1.[C-]#[O+]
Barrier: 34 ± 2 kcal/mol
Reaction energy: -26 ± 1 kcal/mol

Reactant: O=C1CC12CCN2
Product: C=C1NCCC1=O
Barrier: 45 ± 1 kcal/mol
Reaction energy: -54 ± 1 kcal/mol